Isomers, calculated energies in kJ/mol (gas phase, no zero-point energy; best shapes found)

isomer,energy
O=CCC1CCCO1,0
O=CC/C=C/CCO,44 ± 1
O=CCCC1CCO1,75 ± 1
OC/C=C/[C@@H]1C[C@@H]1O,117 ± 1

isomer,energy
O=CO/C=C\C=C\CCl,0
O=C/C=C/C(C=O)CCl,15 ± 3
O=CC1C=C(CCl)CO1,26 ± 3
O=C1[C@@H](/C=C\O)[C@@H]1CCl,117 ± 3
O=CC(C=C=CO)CCl,118 ± 3
O=C[C@@H](CCl)[C@@H]1C=CO1,120 ± 3

isomer,energy
C=C(OC(N)=O)C(=O)S,0
O=CNCC(=O)C(=O)S,12 ± 3
N=COCC(=O)C(=O)S,108 ± 3
C=C(O/C=[NH+]\[O-])C(=O)S,320 ± 3
C=C(OC1NO1)C(=O)S,321 ± 3
C=C(OC1NO1)C(O)=S,338 ± 3

isomer,energy
CC/C=C(\C=O)P(C)C,0
CC1C=C(P(C)C)CO1,0
C/C=C/C(C=O)P(C)C,1 ± 3
C=C[C@@H]1[C@@H](O)[C@@H]1P(C)C,80 ± 3

isomer,energy
O=CO[N+](=O)/C=C/C=[N+]([O-])[O-],0
O=CC(/C=C/[N+](=O)[O-])[N+](=O)[O-],4 ± 3
O=CC(C=C=[N+]([O-])O)[N+](=O)[O-],159 ± 3

isomer,energy
C[C@@]12CC[C@@](C)(C1)SC2,0
C=C1CCC(C)(C)CS1,54 ± 3
CC1(C)CCC2(CS2)C1,62 ± 3
CC1(C)CCC=CSC1,68 ± 3
C=CCCC(C)(C)C=S,147 ± 3
C=C=CCC(C)(C)CS,193 ± 3
C#CCCC(C)(C)CS,201 ± 3
C=C1[CH-]CC(C)(C)C[SH+]1,380 ± 3
[CH-]=C1CCC(C)(C)C[SH+]1,434 ± 3